Partners for C#C/C=C/C(C)=O: lowest computed barriers found (electronic energies, gas phase; relative to separate molecules)

- aniline → CC(=O)[C@H]1C=C=C[C@@H]2C=CC=C(N)[C@@H]21 (barrier 40.7 ± 1.0 kcal/mol, reaction energy +16.4 ± 1.0 kcal/mol)
- ethanol → C#C/C=C/C(C)(O)OCC (barrier 35.0 ± 0.4 kcal/mol, reaction energy -8.7 ± 0.4 kcal/mol)
- hydrogen bromide → C=C=CC(Br)C(C)=O (barrier 25.8 ± 0.6 kcal/mol, reaction energy -16.7 ± 0.6 kcal/mol)
- pyrrole → C#C[C@H]1C=C(C)O[C@H]2C=CN[C@@H]12 (barrier 23.5 ± 0.8 kcal/mol, reaction energy +0.7 ± 0.8 kcal/mol)
- hydrogen cyanide → CC(=O)C1C=C=CC=N1 (barrier 31.5 ± 0.6 kcal/mol, reaction energy +4.5 ± 0.7 kcal/mol)
- formonitrile oxide → C#C[C@H]1C=NO[C@@H]1C(C)=O (barrier 10.0 ± 0.7 kcal/mol, reaction energy -39.7 ± 0.7 kcal/mol)